Isomers by computed energy, kJ/mol (gas phase, electronic energies; best shapes found; machine-learned potential, ±3 kJ/mol)

isomer,energy
CN(C)/C=C\N1BC1(C)C,0
BC(C)(C)N=C=CN(C)C,110
[BH3-]CC(C)=[N+]=C=CN(C)C,181
BC(C)(C)N=C=C[NH+]([CH2-])C,372

isomer,energy
CC1(O)C=CNCP1,0
C[C@]12O[C@H]1CNCP2,66
C=N/C=C\C(C)(O)P,78
CC1([O-])CC=[NH+]CP1,169

isomer,energy
C=C1C=CC=NC=C1Cl,0
CC1=CC=CN=C=C1Cl,86
C=C1C=CCN=C=C1Cl,120
C=C1C=CC=N[C]C1Cl,161

isomer,energy
C=C1CC(N(C)CC)=N1,0
C#CCC(=N)N(C)CC,40
CCN(C)C(=N)C1=CC1,109

isomer,energy
NC1=CCOCC1,0
C/C=C(/N)CC=O,2
C=C/C(N)=C\CO,45

isomer,energy
NC1CN(N)C(=O)C(=O)S1,0
N/C=C/N(N)C(=O)C(O)=S,65
NC/C=[N+](\N)C(=O)C(=O)[S-],150
N/N=C/C(N)SC(O)=C=O,176